Easiest reactions found, calculated (gas phase, no zero-point energy; products apart; ±0.7 kcal/mol)

product, barrier, reaction energy (kcal/mol)

C=C=C1C(C)CSP1CO
C=CC1=PSCC1C.C=O	37.3	4.0
CC#CC(C)CS/P=C\O	47.0	13.8
C=CCSP(C#CC)CO	58.2	20.6